[1,5] shift of a group, calculated (gas phase, electronic energies; closed-shell steps only; from a machine-learned potential)

barrier, reaction energy in kJ/mol
CC1=CC(C)(N)CC=N1>>CC1=CC(C)=NC(N)C1  184 ± 3  -24 ± 3
C=C1O/C1=C(/C)N=C=O>>C=C=C1OC(=O)N=C1C  103 ± 9  -141 ± 3
COC(=O)/C(C)=[NH+]/C(C)(C)C>>COC(OC)=C(C)[NH+]=C(C)C  332 ± 9  117 ± 3
COC1(C=C=C=S)CC1>>COC1=CC#CSCC1  167 ± 9  -30 ± 3
O=C=C(C=S)/N=C(/S)OO>>O=C(S)/N=C(\C=S)C(=O)O  87 ± 9  -381 ± 3
CCC(C)C(=C=C(O)Cl)C=S>>CCC(C)/C(C#CO)=C/SCl  152 ± 3  44 ± 3